Isomers by computed energy, kcal/mol (gas phase, electronic energies; best shapes found)

| isomer | energy |
|---|---|
| CCC(C)(C=N)C=N | 0 |
| CC(C=N)CCC=N | 1 ± 1 |
| C/C(=C\N)CCC=N | 2 ± 1 |
| C[C@]1(C=N)CC[C@H]1N | 6 ± 1 |

---

| isomer | energy |
|---|---|
| CC1CN(CBr)C=CC1=N | 0 |
| N[C@]12C=CN(CBr)C[C@H]1C2 | 19 ± 1 |
| CC1CN(CBr)C=C=C1N | 41 ± 1 |

---

| isomer | energy |
|---|---|
| C=NC(C)NCO | 0 |
| CC1NCON1C | 27 ± 1 |
| C=NC(C)N(C)O | 35 ± 1 |
| C=[NH+]C(C)N(C)[O-] | 70 ± 2 |

---

| isomer | energy |
|---|---|
| Cc1oc(=S)oc1C | 0 |
| C=C1OC(=S)OC1C | 7 ± 1 |
| C[C@]12C[C@H]1OC(=S)O2 | 20 ± 1 |
| CC1=CC1OC(=O)S | 36 ± 1 |
| CC1(OC(=O)S)C=C1 | 38 ± 1 |